Calculated barriers (gas phase, electronic energies; closed-shell steps only; from a machine-learned potential, ±0.7 kcal/mol)

CC(C)(C)CC(=N)OCC(F)(F)F
- CC(C)(C)CC#N.OCC(F)(F)F: barrier 61 kcal/mol
- CC(C)(C)C=C=N.OCC(F)(F)F: barrier 80 kcal/mol
- CC(C)(C)CC(=N)OC=C(F)F.F: barrier 81 kcal/mol
- C=C(C)C.CC(=N)OCC(F)(F)F: barrier 103 kcal/mol

COC(=O)COC(=N)CCCO
- CO.N=C(CCCO)OC=C=O: barrier 83 kcal/mol
- C=O.CCC(=N)OCC(=O)OC: barrier 96 kcal/mol

CCCC(=N)OC
- CCCC(=O)NC: barrier 57 kcal/mol
- CCCC#N.CO: barrier 64 kcal/mol
- C=C.C=C(N)OC: barrier 69 kcal/mol
- CCC=C=N.CO: barrier 85 kcal/mol
- C=O.CCCC=N: barrier 90 kcal/mol
- CCC.COC#N: barrier 107 kcal/mol